Easiest reactions found, calculated (gas phase, no zero-point energy; relative to the pair in contact; products in contact; from a machine-learned potential, ±0.6 kcal/mol)

From N#CCc1ccco1.[F-]
1. F.N#C[CH-]c1ccco1; barrier 9.4 kcal/mol   reaction energy -1.9 kcal/mol  (hydrogen transfer between molecules)